Computed reactions, easiest found (electronic energies, gas phase; reactants and products apart; closed-shell steps only)

product, barrier, reaction energy (kcal/mol)

C#CCC(=O)O.CNC
C#CCC(=O)N(C)C.O	33 ± 1	-7 ± 1

---

C=P.O=C(O)CC1CC1
CPOC(=O)CC1CC1	12 ± 1	-33 ± 1
O=C(CC1CC1)OCP	28 ± 1	-13 ± 1
CPO/C(O)=C/C1CC1	28 ± 1	-9 ± 1
OC1(CC2CC2)CPO1	36 ± 1	-14 ± 1
O=C(CPO)CC1CC1	39 ± 1	-26 ± 1
C=POC(O)CC1CC1	47 ± 1	-11 ± 1
C=PO.O=CCC1CC1	54 ± 1	1 ± 1

---

CC[C@@H](S)NC[C@@H](C)O
CC[C@@H]([S-])[NH2+]C[C@@H](C)O	31 ± 1	19 ± 1
C/C=C/S.CC(O)CN	73 ± 1	18 ± 1
C/C=C/NC(S)CC.O	75 ± 1	10 ± 1
CC=O.CCC(S)NC	94 ± 1	17 ± 1

---

C[C@@H]1C=CC(C)(C)[C@@H]1C
CC(C)=C[C@H]1[C@H](C)[C@@H]1C	76 ± 2	22 ± 1
C[C@@H]1[C@@H]2C[C@H]1C(C)(C)C2	79 ± 2	13 ± 1
C[C@@H]1[C@@H]2C[C@@H]2CC1(C)C	84 ± 1	9 ± 1

---

C=C1C(=C)P1S.CC(=O)NS
CC1(NS)CC2=C(CO1)P2S	38 ± 1	-12 ± 1
CC(=O)N(S)CC1=C(C)P1S	44 ± 1	-30 ± 1
C=C(NS)OCC1C(=C)P1S	47 ± 1	1 ± 1

---

C#C/C=C(\N=O)OC
COC1=NOC=C=C1	19 ± 2	-7 ± 2

---

C#N.O=C(O)Cc1ccc(F)cc1
N=COC(=O)Cc1ccc(F)cc1	23 ± 1	-2 ± 1
O=C(O)CC1=C[C@@H]2N=C[C@H]1C=C2F	45 ± 1	23 ± 1
C=NC1C=C(F)C=C/C1=C\C(=O)O	52 ± 1	28 ± 1
N#C[C@]1(F)C=C[C@@H](CC(=O)O)C=C1	58 ± 1	10 ± 1

---

N#CP(F)/C(F)=C\Cl
F.N#CP(F)C#CCl	78 ± 1	23 ± 1
N#C/P=C(/F)C(F)Cl	79 ± 1	23 ± 1
N#CP1C(Cl)C1(F)F	82 ± 2	22 ± 1
FC1=P(F)=C=NC1Cl	82 ± 1	63 ± 2
N#CP(F)/C(Cl)=C\F	96 ± 1	-2 ± 1

---

C/N=C(/N)C(C)(C)CN
C=N.CNC(N)=C(C)C	50 ± 1	29 ± 1
C=NC(N)=C(C)C.CN	79 ± 2	28 ± 1
C=C(C)/C(N)=N\C.CN	79 ± 2	22 ± 1
CC(C)CN.CN=C=N	95 ± 1	19 ± 1
C/N=C(/N)C(C)C.C=N	102 ± 1	20 ± 1

---

C[C@@](O)(S)C[C@@H]1BC1
BC/C=C/C(C)(O)S	16 ± 1	-10 ± 1
CC(=S)CC1BC1.O	42 ± 1	11 ± 1
CC(=O)CC1BC1.S	45 ± 1	9 ± 1

---

C#N.COCCC(=O)O
COCCC(=O)OC=N	23 ± 1	-4 ± 1
COC/C=C(\O)OC=N	48 ± 1	17 ± 1
COCC(C=N)C(=O)O	88 ± 1	-7 ± 1
OC1(O)C=NCOCC1	90 ± 1	3 ± 1
COC(C=N)CC(=O)O	91 ± 1	-9 ± 1

---

C=CCC/C(O)=C/F
C[C@@H]1CCC(=O)[C@@H]1F	44 ± 1	-28 ± 1
O=C1CCCCC1F	46 ± 1	-32 ± 1
CC1CC/C(=C/F)O1	56 ± 1	-10 ± 1
C=C(O)C(F)C1CC1	69 ± 1	3 ± 1